Calculated reaction energies (gas phase, no zero-point energy; relative to separate molecules; ±4 kJ/mol)

Reactions of C1=C2CCSC12.N=CC(Cl)CS

| product | reaction energy (kJ/mol) | kind |
|---|---|---|
| N=C[C@H](Cl)CS[C@@]12CCS[C@@H]1C2 | -251 | addition |